Computed reactions, easiest found (gas phase, no zero-point energy; reactants and products apart; closed-shell steps only; machine-learned potential)

**C#CC1C=CC=C1**
* C#CC1=CC=CC1, barrier 105 ± 1 kJ/mol, ΔE -30 ± 1 kJ/mol

* * *

**C[C@@H]1C[C@H]2CCCN1N2N**
* C[C@@H]1C[C@H](N=N)CCCN1, barrier 245 ± 3 kJ/mol, ΔE -24 ± 3 kJ/mol
* CC(C)N1CCC=CN1N, barrier 494 ± 3 kJ/mol, ΔE +63 ± 3 kJ/mol

* * *

**c1cc(-c2cnn[nH]2)ccn1**
* c1cc(-c2cn[nH]n2)ccn1, barrier 204 ± 3 kJ/mol, ΔE -23 ± 3 kJ/mol
* C1=NN=NC1c1ccncc1, barrier 239 ± 3 kJ/mol, ΔE +115 ± 3 kJ/mol

* * *

**CP1CCC1=N.O=C=C1NS1**
* CP1C(=N)CCC(=O)C12NS2, barrier 137 ± 3 kJ/mol, ΔE -300 ± 3 kJ/mol

* * *

**CC1N=C1C(=O)O**
* O=C=O.[C-]#[N+]CC, barrier 177 ± 2 kJ/mol, ΔE -125 ± 2 kJ/mol
* CC=[N+]=C=C([O-])O, barrier 199 ± 2 kJ/mol, ΔE +23 ± 2 kJ/mol
* CC(C#N)O[C]O, barrier 228 ± 2 kJ/mol, ΔE +65 ± 2 kJ/mol
* C=CN=C=C(O)O, barrier 252 ± 2 kJ/mol, ΔE +112 ± 2 kJ/mol
* CC1=NC1=C(O)O, barrier 374 ± 2 kJ/mol, ΔE +132 ± 2 kJ/mol

* * *

**C=C(S)C(O)O.OC1(CS)CN1**
* OC(O)[C@@H](S)CSC[C@@]1(O)CN1, barrier 211 ± 4 kJ/mol, ΔE -102 ± 4 kJ/mol

* * *

**CCCC(C)(F)C#N**
* CC/C=C(/C)C#N.F, barrier 264 ± 2 kJ/mol, ΔE +36 ± 2 kJ/mol
* C=C(C#N)CCC.F, barrier 265 ± 2 kJ/mol, ΔE +49 ± 2 kJ/mol
* C=CC.CC(F)=C=N, barrier 314 ± 2 kJ/mol, ΔE +245 ± 2 kJ/mol
* CC/C=C(/C)F.[C-]#[NH+], barrier 358 ± 2 kJ/mol, ΔE +171 ± 2 kJ/mol
* C[C@@H]1C[C@@](C)(F)[C]N1, barrier 373 ± 2 kJ/mol, ΔE +143 ± 2 kJ/mol
* CC1(F)CCCC1=N, barrier 400 ± 2 kJ/mol, ΔE -9 ± 2 kJ/mol
* CCCC1(F)CC1=N, barrier 487 ± 2 kJ/mol, ΔE +173 ± 2 kJ/mol

* * *

**CC(=O)C1(F)CSSC1**
* CC(=O)C1=CSSC1.F, barrier 262 ± 3 kJ/mol, ΔE +32 ± 3 kJ/mol
* C=C(O)C1(F)CSSC1, barrier 295 ± 3 kJ/mol, ΔE +45 ± 3 kJ/mol
* CC(=O)C(F)(C=S)CS, barrier 320 ± 3 kJ/mol, ΔE +84 ± 3 kJ/mol
* F.O=C1CC12CSSC2, barrier 329 ± 3 kJ/mol, ΔE +167 ± 3 kJ/mol
* CC1(C(=O)F)CSSC1, barrier 384 ± 3 kJ/mol, ΔE -50 ± 3 kJ/mol

* * *

**CB1CC1**
* C=CBC, barrier 166 ± 1 kJ/mol, ΔE -49 ± 1 kJ/mol

* * *

**CCC1NSCN1C**
* CC/C=N/SCNC, barrier 228 ± 2 kJ/mol, ΔE +25 ± 2 kJ/mol
* CCC(N)N(C)C=S, barrier 294 ± 2 kJ/mol, ΔE -62 ± 2 kJ/mol
* CC.CN1C=NSC1, barrier 389 ± 2 kJ/mol, ΔE +35 ± 2 kJ/mol
* CC1CNSCN1C, barrier 425 ± 2 kJ/mol, ΔE +6 ± 2 kJ/mol

* * *

**C/C=C(C)/C(C#N)=C\O**
* CC/C(C)=C(/C#N)C=O, barrier 101 ± 3 kJ/mol, ΔE -23 ± 3 kJ/mol
* C[C@@H]1[C@H](C)[C@@]1(C#N)C=O, barrier 222 ± 3 kJ/mol, ΔE +3 ± 3 kJ/mol
* C=C[C-](C)/C(C#N)=C\[OH2+], barrier 373 ± 3 kJ/mol, ΔE +338 ± 3 kJ/mol
* C/C=C(\C)C(=C=O)C#N.[H][H], barrier 385 ± 3 kJ/mol, ΔE +136 ± 3 kJ/mol
* CC#CC.N=C=C=CO, barrier 406 ± 3 kJ/mol, ΔE +307 ± 3 kJ/mol

* * *

**CCCN1NC1=S**
* CCCN1SC1=N, barrier 75 ± 9 kJ/mol, ΔE -67 ± 2 kJ/mol
* CCCNN=C=S, barrier 148 ± 2 kJ/mol, ΔE -89 ± 2 kJ/mol
* CCC[NH+]1N=C1[S-], barrier 148 ± 2 kJ/mol, ΔE -8 ± 2 kJ/mol
* C=CC.SC1=NN1, barrier 230 ± 2 kJ/mol, ΔE +141 ± 2 kJ/mol
* CC/C=N/NC=S, barrier 250 ± 2 kJ/mol, ΔE -115 ± 2 kJ/mol